[R]CC=O with cyanide (hydrogen transfer between molecules): computed barriers against R (gas phase, electronic energies; relative to the pair in contact; products in contact; lowest routes found; ±0.6 kcal/mol)

R = dihydroxyboryl: O=CCB(O)O.[C-]#N → C#N.O=CC=[B-](O)O

| R | barrier (kcal/mol) | reaction energy (kcal/mol) |
|---|---|---|
| silyl | 9 | -6 |
| difluoromethyl | 9 | -7 |
| chloromethyl | 12 | -5 |
| cyanomethyl | 17 | 0 |
| dihydroxyboryl | 23 | +5 |